Easiest computed reactions found for O=C(O)[SiH2]Cl, by partner (gas phase, electronic energies; reactants and products apart; ±0.6 kcal/mol)

pyrrole: O=C(OC1CC=CN1)[SiH2]Cl, barrier 28.9 kcal/mol, ΔE 4.6 kcal/mol
methanethiol: CSC(=O)[SiH2]Cl.O, barrier 38.2 kcal/mol, ΔE 0.9 kcal/mol
ethanol: CCO[SiH2]Cl.O.[C-]#[O+], barrier 19.1 kcal/mol, ΔE -21.4 kcal/mol
furan: O=C(O)[Si@@H](Cl)[C@@H]1C=CCO1, barrier 31.8 kcal/mol, ΔE -8.7 kcal/mol
phosphine: OC(O)(P)[SiH2]Cl, barrier 49.2 kcal/mol, ΔE 1.7 kcal/mol
hydrogen cyanide: C=N[SiH](Cl)C(=O)O, barrier 42.0 kcal/mol, ΔE -24.9 kcal/mol